Isomers by computed energy, kcal/mol (electronic energies, gas phase; best shapes found; machine-learned potential, ±0.5 kcal/mol)

C/C=C\C(=O)C(C)(C)C < C/C=C/C1(O)CC1(C)C < CC=C=C(O)C(C)(C)C < CC1C(O)=C1C(C)(C)C
0.0, 20.2, 23.1, 42.4

---

O=C=CC(F)Cl < OC1=CC1(F)Cl < OC1=C(Cl)C1F < OC1=C(F)C1Cl
0.0, 34.0, 37.7, 45.2

---

CSC1=COPC1C < CS/C(C=O)=C(\C)P < CSC(C=O)C(C)=P < CS/C(=C/O)C(C)=P < COC1S/C1=C(\C)P
0.0, 17.6, 20.3, 22.0, 39.0

---

NC(=O)C(S)(Cl)Br < N=C(O)C(S)(Cl)Br < N/C([O-])=C(/Br)[SH+]Cl
0.0, 13.4, 27.8